Computed reactions, easiest found (gas phase, electronic energies; products apart; closed-shell steps only; ±0.02 eV)

Reactions of CS(=O)N1CCN=N1
1. C/C=N/S(C)=O.N#N; Ea = 1.34 eV, ΔE -2.42 eV
2. C1CNN=N1.C=S=O; Ea = 2.09 eV, ΔE 0.58 eV
3. C=S(O)N1CCN=N1; Ea = 2.39 eV, ΔE 1.37 eV

* * *

Reactions of C[C@H](CN)[C@H](C)CCl
1. C=C(C)C(C)CN.Cl; Ea = 2.56 eV, ΔE 0.72 eV
2. C=C(C)C(C)CCl.N; Ea = 3.19 eV, ΔE 0.56 eV
3. C=CC(C)CCl.[CH2-][NH3+]; Ea = 3.85 eV, ΔE 3.93 eV
4. C=N.CCC(C)CCl; Ea = 4.58 eV, ΔE 0.95 eV
5. C[C@H](C=N)[C@H](C)CCl.[H][H]; Ea = 4.66 eV, ΔE 1.28 eV

* * *

Reactions of CC(=C=O)COC1(C)CC1=N
1. C=C(C)OCC(C)=C=O.[C-]#[NH+]; Ea = 1.74 eV, ΔE 0.00 eV
2. C[C@H]1CO[C@@]2(C)CC2=NC1=O; Ea = 3.00 eV, ΔE -0.97 eV
3. CC(=C=O)COC(C)CC#N; Ea = 3.33 eV, ΔE -1.81 eV

* * *

Reactions of C=NCC[SiH2]NN
1. CN1CC[SiH]1NN; Ea = 1.81 eV, ΔE -1.00 eV
2. C=C.C=N[SiH2]NN; Ea = 1.88 eV, ΔE 0.49 eV
3. NN1CNCC[SiH2]1; Ea = 2.22 eV, ΔE -0.49 eV
4. C=NCC[SiH](N)N; Ea = 2.61 eV, ΔE -2.60 eV
5. C=NC.C=[SiH]NN; Ea = 2.63 eV, ΔE 1.77 eV
6. C=NCCN[SiH2]N; Ea = 2.79 eV, ΔE -1.90 eV
7. C1C[SiH2]NNCN1; Ea = 2.82 eV, ΔE -0.53 eV